Calculated barriers (gas phase, electronic energies; closed-shell steps only; from a machine-learned potential)

Start: C[BH-](C)[NH+]1CC1N(C)C
  C[BH-](C)N1CC1[NH+](C)C   barrier 185 ± 3 kJ/mol
  CBN(C)C(C)N(C)C   barrier 260 ± 3 kJ/mol
  C[BH-](C)NC(C)=[N+](C)C   barrier 264 ± 9 kJ/mol
  C[BH-](C)N(C)C=[N+](C)C   barrier 359 ± 3 kJ/mol

* * *

Start: CC[C@@]1(C2CC2)O[C@H]1F
  CCC(F)(C=O)C1CC1   barrier 170 ± 3 kJ/mol
  CCC(C(=O)F)C1CC1   barrier 180 ± 3 kJ/mol
  C/C=C(/C(O)F)C1CC1   barrier 203 ± 3 kJ/mol
  C/C=C(\C(O)F)C1CC1   barrier 214 ± 3 kJ/mol
  CCC(=O)C(F)C1CC1   barrier 275 ± 3 kJ/mol

* * *

Start: C/N=C/C(C)SCOC
  CN/C=C(/C)SCOC   barrier 278 ± 3 kJ/mol

* * *

Start: CCC1CCON1C(C)=S
  C/C=C\CCO/N=C(/C)S   barrier 215 ± 3 kJ/mol
  C=C(S)N1OCCC1CC   barrier 263 ± 3 kJ/mol